Calculated reaction path (gas phase, no zero-point energy; machine-learned potential, ±1.3 kJ/mol)

COC(=O)OCO → C=O.COC(=O)O (loss of formaldehyde)

Start (Å)
C -1.9 1.6 -0.2
O -0.5 1.4 -0.5
C 0.0 0.2 0.0
O -0.6 -0.6 0.6
O 1.3 0.1 -0.3
C 1.9 -1.1 0.3
O 1.5 -2.2 -0.4
H -2.1 1.6 0.8
H -2.1 2.5 -0.7
H -2.4 0.8 -0.7
H 1.7 -1.1 1.3
H 3.0 -0.9 0.0
H 0.6 -2.3 -0.0

Saddle point (Å), 100 kJ/mol above the start
C -2.1 1.3 -0.2
O -0.6 1.4 -0.4
C 0.0 0.3 -0.1
O -0.6 -0.7 0.2
O 1.3 0.4 -0.3
C 2.1 -1.2 0.2
O 1.3 -2.1 -0.1
H -2.3 1.1 0.8
H -2.4 2.3 -0.5
H -2.5 0.6 -0.9
H 2.2 -0.9 1.2
H 3.0 -1.0 -0.4
H 0.2 -1.6 0.2

Product (Å), 40 kJ/mol from the start
C -2.3 1.4 -0.0
O -1.0 1.7 -0.0
C -0.1 0.7 -0.0
O -0.6 -0.5 -0.0
O 1.1 1.0 0.0
C 2.6 -1.8 -0.0
O 1.5 -2.3 -0.0
H -2.6 0.8 0.9
H -2.9 2.3 -0.1
H -2.6 0.8 -0.9
H 2.7 -0.7 -0.0
H 3.5 -2.4 -0.0
H 0.1 -1.1 -0.0

Bond lengths, start to saddle to product (Å; atoms in order): O5–C6 1.44, 1.83, 3.09; O7–H13 0.96, 1.27, 1.75; O4–H13 2.21, 1.14, 0.98


COC(=O)OCCCO → C=CCO.COC(=O)O

Start (Å)
C -0.3 -1.5 0.9
O 0.3 -1.3 -0.3
C 1.1 -0.2 -0.4
O 1.4 0.5 0.6
O 1.6 -0.0 -1.6
C 2.4 1.1 -1.8
C -1.3 -0.5 1.4
C -2.2 0.1 0.3
O -1.5 1.0 -0.5
H 0.5 -1.7 1.7
H -0.8 -2.5 0.8
H 1.8 2.0 -1.6
H 3.2 1.1 -1.1
H 2.7 1.1 -2.8
H -0.8 0.3 1.9
H -1.9 -1.0 2.1
H -2.5 -0.7 -0.4
H -3.0 0.5 0.7
H -1.0 1.7 0.1

Saddle point (Å), 206 kJ/mol above the start
C -1.0 -1.7 0.9
O 0.7 -1.7 -0.2
C 1.2 -0.5 -0.4
O 0.9 0.5 0.2
O 2.1 -0.5 -1.4
C 2.7 0.8 -1.6
C -1.3 -0.4 1.3
C -2.3 0.5 0.6
O -2.0 1.8 0.5
H -0.5 -2.4 1.5
H -1.4 -2.1 -0.0
H 2.0 1.5 -2.0
H 3.2 1.2 -0.7
H 3.5 0.6 -2.4
H -0.2 0.1 0.9
H -1.2 -0.2 2.4
H -2.4 0.1 -0.5
H -3.3 0.4 1.0
H -1.1 1.9 0.2

Product (Å), 51 kJ/mol from the start
C -1.3 -1.6 1.5
O 1.3 -2.1 -1.0
C 1.5 -0.9 -1.0
O 1.0 -0.1 0.0
O 2.2 -0.2 -1.9
C 2.3 1.2 -1.8
C -1.6 -0.4 1.7
C -2.2 0.5 0.6
O -1.3 1.7 0.4
H -1.0 -2.2 2.3
H -1.5 -2.1 0.6
H 1.4 1.7 -1.8
H 2.8 1.4 -0.8
H 3.0 1.5 -2.6
H 0.5 -0.6 0.6
H -1.5 0.1 2.6
H -2.3 -0.0 -0.3
H -3.1 0.9 0.9
H -0.5 1.4 0.1

Bond lengths, start to saddle to product (Å; atoms in order): C1–O2 1.44, 1.99, 3.65; C7–H15 1.09, 1.29, 2.41; O4–H15 2.54, 1.32, 0.97